Lowest calculated barriers found (electronic energies, gas phase; reactants and products apart; from a machine-learned potential)

**N=CC1CC1.O=CO**

| product | barrier (kcal/mol) | reaction energy (kcal/mol) |
|---|---|---|
| NC(OC=O)C1CC1 | 6 ± 1 | -16 ± 1 |
| OC(O)/N=C/C1CC1 | 38 ± 1 | -2 ± 1 |
| N=CC1CC1.O.[C-]#[O+] | 47 ± 1 | 9 ± 1 |


**CC1=C(C(=S)CBr)NO1**

| product | barrier (kcal/mol) | reaction energy (kcal/mol) |
|---|---|---|
| CC(=O)C12N[S+]1[C-]2CBr | 11 ± 1 | -39 ± 1 |
| CC(=O)C(=N)C(=S)CBr | 20 ± 1 | -51 ± 1 |
| C=C1ON/C1=C(/S)CBr | 32 ± 1 | 7 ± 1 |


**C=[N+](C)[O-].N=CC1CCC1**

| product | barrier (kcal/mol) | reaction energy (kcal/mol) |
|---|---|---|
| CN1CNC(C2CCC2)O1 | 9 ± 1 | -25 ± 1 |
| CN(O)C[C@@H]1CC[C@@H]1C=N | 46 ± 1 | -20 ± 1 |


**C=C(C(=O)Cl)C1(CC)C=N1**

| product | barrier (kcal/mol) | reaction energy (kcal/mol) |
|---|---|---|
| CC/C(C#N)=C(/C)C(=O)Cl | 32 ± 2 | -43 ± 1 |
| C=C(C(=O)Cl)C(C#N)CC | 41 ± 2 | -40 ± 1 |
| C=C.C=C(C(=O)Cl)C1=CN1 | 70 ± 1 | 57 ± 1 |
| O/C(Cl)=C1\CCCC12C=N2 | 88 ± 1 | 2 ± 1 |


**CSCC(=O)P.O[C@@H]1CO[C@H]1Cl**

| product | barrier (kcal/mol) | reaction energy (kcal/mol) |
|---|---|---|
| CSC[C@@](O)(P)O[C@@H]1CO[C@H]1Cl | 38 ± 1 | -8 ± 1 |
| CSC[C@](O)(P)O[C@@H]1CO[C@H]1Cl | 43 ± 1 | -6 ± 1 |
| CSCC(=O)PC[C@@H](O)[C@@H](O)Cl | 61 ± 1 | -41 ± 1 |
| CSCC=O.PO[C@@H]1CO[C@H]1Cl | 70 ± 1 | 0 ± 1 |


**C1=C2[C-]3CC[N+]123.ON1C=CC1**

| product | barrier (kcal/mol) | reaction energy (kcal/mol) |
|---|---|---|
| ON1C[C@@H]2[C@H]1[C@]21C=[N+]2CC[C-]21 | 0 ± 1 | -57 ± 1 |